Calculated reactions and barriers (gas phase, electronic energies; products apart)

reactant: C=[C:1]=C1CC(N)=CC1=[CH2:2]
product: C=[C:1]1C2=C(C=C(N)C2)[CH2:2]1
bonds: formed C1–C2
barrier: 2.05 ± 0.03 eV
reaction energy: +0.52 ± 0.03 eV

---

reactant: C[C@:1]1([Cl:2])[C@@H](F)C[C@H:3]1[SiH3:4]
product: C[C:1]1=[CH:3]CC1F.[Cl:2][SiH3:4]
bonds: broken C1–Cl2, C3–Si4; formed Cl2–Si4
barrier: 2.14 ± 0.02 eV
reaction energy: -0.07 ± 0.02 eV

reactant: F[C@H]1C[C@@H]([SiH3])[C@@:2]1([CH3:1])[Cl:3]
product: F[C@H]1C[C@@H]([SiH3])[C:2]1=[CH2:1].[ClH:3]
bonds: broken C1–H4, C2–Cl3; formed Cl3–H4
barrier: 2.34 ± 0.02 eV
reaction energy: +0.95 ± 0.02 eV

reactant: C[C@:1]1(Cl)[C@@H:2](F)[CH2:3][C@H:4]1[SiH3]
product: C/[C:1](Cl)=[CH:4]/[SiH3].F[CH:2]=[CH2:3]
bonds: broken C1–C2, C3–C4
barrier: 2.97 ± 0.09 eV
reaction energy: +0.93 ± 0.02 eV

reactant: C[C@@]1(Cl)[C@H]([SiH3])[CH2:3][C@@H:1]1[F:2]
product: C[C@@]1(Cl)[C@H]([SiH3])[CH:3]=[CH:1]1.[FH:2]
bonds: broken C1–F2, C3–H4; formed F2–H4
barrier: 3.01 ± 0.02 eV
reaction energy: +0.76 ± 0.02 eV